Calculated reactions, lowest barriers found (gas phase, no zero-point energy; products apart; closed-shell steps only)

Reactions of CSCN1CCC1Cl
1. C=CCl.C=NCSC; barrier 268 ± 9 kJ/mol, ΔE +90 ± 2 kJ/mol  (retro-[2+2] cycloaddition)
2. C=C.CSC/N=C\Cl; barrier 276 ± 9 kJ/mol, ΔE +68 ± 2 kJ/mol  (retro-[2+2] cycloaddition)
3. C=C.CSC/N=C/Cl; barrier 285 ± 9 kJ/mol, ΔE +78 ± 2 kJ/mol  (retro-[2+2] cycloaddition)